Easiest reactions found, calculated (electronic energies, gas phase; relative to separate molecules; machine-learned potential, ±3 kJ/mol)

C/C(O)=C(Br)/N=C\N

| product | barrier (kJ/mol) | reaction energy (kJ/mol) | kind |
|---|---|---|---|
| CC(O)/C(Br)=N\C=N | 174 | 37 | [1,5] hydrogen shift |

C1N2OP12.OC(S)(Cl)C=S

| product | barrier (kJ/mol) | reaction energy (kJ/mol) | kind |
|---|---|---|---|
| ON1CP1OC(S)(Cl)C=S | 107 | -102 |  |